Computed reactions, easiest found (electronic energies, gas phase; reactants and products apart; closed-shell steps only; ±0.6 kcal/mol)

**CC[C@@H](C)[C@@](N)(S)N=N**
1. CC[C@@H](C)[C@@](N)([S-])[NH+]=N; activation energy 27.4 kcal/mol, energy change +16.9 kcal/mol  ([1,3] hydrogen shift)
2. CC[C@@H](C)[C@@]([NH3+])([S-])N=N; activation energy 30.4 kcal/mol, energy change +15.0 kcal/mol  ([1,3] hydrogen shift)
3. CCC(C)C(N)=[N+]=[N-].S; activation energy 37.4 kcal/mol, energy change +19.1 kcal/mol  (loss of hydrogen sulfide)
4. CCC(C)C(=N)N=N.S; activation energy 47.9 kcal/mol, energy change +15.4 kcal/mol  (loss of hydrogen sulfide)
5. C=CCC.N/N=C(/N)S; activation energy 52.9 kcal/mol, energy change +12.0 kcal/mol
6. C/C=C/C.N/N=C(\N)S; activation energy 56.3 kcal/mol, energy change +10.3 kcal/mol

**C=C=C1OCS1.NC1=C(CCl)C1**
1. C=C[C@@]1([C@@]2(CCl)C=C2N)OCS1; activation energy 28.6 kcal/mol, energy change -42.6 kcal/mol  (addition)

**CC/C(C=N)=C(\S)[SiH2]Cl**
1. C.C=C(C=N)C(=S)[SiH2]Cl; activation energy 65.2 kcal/mol, energy change +21.2 kcal/mol  (loss of methane)
2. CCC1=C(S)[SiH2]C1=N.Cl; activation energy 68.9 kcal/mol, energy change +45.5 kcal/mol  (loss of hydrogen chloride)
3. CCC(C=N)C(=S)[SiH2]Cl; activation energy 73.5 kcal/mol, energy change +3.5 kcal/mol

**N=C(O)C(=N)F.OCOC=S**
1. N=C(F)C(=O)NC(S)OCO; activation energy 14.3 kcal/mol, energy change -19.6 kcal/mol  (addition)
2. N=C(F)C(=N)OC=S.OCO; activation energy 51.0 kcal/mol, energy change +12.3 kcal/mol
3. N=C(F)C(=O)NSCOCO; activation energy 52.4 kcal/mol, energy change -3.1 kcal/mol  (addition)